Calculated reactions and barriers (gas phase, electronic energies; products apart; closed-shell steps only; from a machine-learned potential)

CCO[C:1]1(C)[CH2:2][CH2:3][CH2:4]1>>CCO[C:1](C)=[CH2:4].[CH2:2]=[CH2:3]
broken C1–C2, C3–C4
barrier 71.0 ± 2.0 kcal/mol   ΔE 18.5 ± 0.3 kcal/mol

CC[O:1][C:2]1([CH3:3])CCC1>>C1C[C:2](=[CH2:3])C1.CC[OH:1]
broken O1–C2, C3–H4; formed O1–H4
barrier 71.3 ± 0.3 kcal/mol   ΔE 22.4 ± 0.3 kcal/mol

CC[O:1][C:2]1(C)CC[CH2:3]1>>CC[OH:1].C[C:2]1=[CH:3]CC1
broken O1–C2, C3–H4; formed O1–H4
barrier 72.5 ± 0.3 kcal/mol   ΔE 21.7 ± 0.3 kcal/mol

C[CH2:1][O:2][C:3]1(C)CCC1>>C[CH:1]=[O:2].C[CH:3]1CCC1
broken C1–H4, O2–C3; formed C3–H4
barrier 91.8 ± 2.0 kcal/mol   ΔE 8.6 ± 0.3 kcal/mol

C[C@](CN)(CO)[C@@H:2]([CH3:1])[Cl:3]>>CC(CN)(CO)[CH:2]=[CH2:1].[ClH:3]
broken C1–H4, C2–Cl3; formed Cl3–H4
barrier 49.0 ± 0.7 kcal/mol   ΔE 21.1 ± 0.6 kcal/mol

C[C@@H:1]([Cl:2])[C@@:3](CN)(CO)[CH3:4]>>C[CH:1]([C:3](CN)(CO)[Cl:2])[CH3:4]
broken C1–Cl2, C3–C4; formed C1–C4, Cl2–C3
barrier 53.8 ± 0.7 kcal/mol   ΔE -1.0 ± 0.6 kcal/mol

C[C@@H](Cl)[C@@:1](C)([CH2:2]N)[CH2:3]O>>CC(Cl)/[C:1](C)=[CH:3]/O.N[CH3:2]
broken C1–C2, C3–H4; formed C2–H4
barrier 82.8 ± 2.1 kcal/mol   ΔE 21.1 ± 0.6 kcal/mol

C[C@@H](Cl)[C@@:1](C)(CN)[CH2:2][OH:3]>>C[C@@H](Cl)[C@@H:1](C)CN.[CH2:2]=[O:3]
broken C1–C2, O3–H4; formed C1–H4
barrier 95.7 ± 0.7 kcal/mol   ΔE 19.7 ± 0.6 kcal/mol

C[C@@H](Cl)[C@:1](C)(CO)[CH2:2][NH2:3]>>C[C@@H](Cl)[C@H:1](C)CO.[CH2:2]=[NH:3]
broken C1–C2, N3–H4; formed C1–H4
barrier 108.2 ± 0.7 kcal/mol   ΔE 22.1 ± 0.6 kcal/mol

NC[N:1]1C(O)=[C:2]1N>>NC/[N:1]=C(\O)[C:2]N
broken N1–C2
barrier 2.0 ± 0.5 kcal/mol   ΔE -36.8 ± 0.5 kcal/mol

NC1=[C:4](O)[N:3]1[CH2:2][NH2:1]>>NC1=[N:3][CH:4]1O.[NH:1]=[CH2:2]
broken N1–H5, C2–N3; formed C4–H5
barrier 16.6 ± 0.5 kcal/mol   ΔE -23.4 ± 0.5 kcal/mol

OS/C(O)=[C:2](\[CH3:1])[O:3]C#[N:4]>>C(=[O:3])=[NH:4].OSC(O)=[C:2]=[CH2:1]
broken C1–H5, C2–O3; formed N4–H5
barrier 42.6 ± 0.6 kcal/mol   ΔE 7.1 ± 0.6 kcal/mol

C/C(O[C:1]#[N:2])=C(\SO)[OH:3]>>Cc1o[c:1](=[NH:2])[o:3]c1SO
broken O3–H4; formed C1–O3, N2–H4
barrier 44.6 ± 0.6 kcal/mol   ΔE -23.7 ± 0.6 kcal/mol

C/[C:1](OC#N)=C(/O)[S:2][OH:3]>>C[C:1](OC#N)(C(O)=[S:2])[OH:3]
broken S2–O3; formed C1–O3
barrier 54.3 ± 0.7 kcal/mol   ΔE -30.8 ± 0.6 kcal/mol

N#CO/C(=C(\O)[S:2][OH:3])[CH3:1]>>N#COC(C(O)=[S:2])=[CH2:1].[OH2:3]
broken C1–H4, S2–O3; formed O3–H4
barrier 55.7 ± 0.6 kcal/mol   ΔE -6.6 ± 0.6 kcal/mol

C/[C:1](=C(/O)SO)[O:2]C#[N:3]>>C/[C:1](=C(/O)SO)[N:3]=C=[O:2]
broken C1–O2; formed C1–N3
barrier 61.3 ± 0.7 kcal/mol   ΔE -31.2 ± 0.6 kcal/mol